Calculated reactions and barriers (gas phase, no zero-point energy; machine-learned potential, ±0.3 kcal/mol)

C[C+:2]([CH3:1])[CH:3]1CC[CH2:4]1>>C[C+:2]1[CH:3]([CH3:1])CC[CH2:4]1
broken C1–C2, C3–C4; formed C1–C3, C2–C4
Ea = 6.5 kcal/mol   energy change -17.6 kcal/mol

C[C+:1](C)[CH:2]1CCC1>>C[CH:1](C)[C+:2]1CCC1
broken C2–H3; formed C1–H3
Ea = 10.2 kcal/mol   energy change 9.1 kcal/mol

C[C+:1](C)[CH:2]1C[CH2:3][CH2:4]1>>C[C+:1](C)[CH2:4][CH:2]1C[CH2:3]1
broken C1–C2, C3–C4; formed C1–C4, C2–C3
Ea = 17.1 kcal/mol   energy change 7.1 kcal/mol

C[C+:1](C)C1CC[CH2:2]1>>C[CH:1](C)C1CC[CH+:2]1
broken C2–H3; formed C1–H3
Ea = 22.6 kcal/mol   energy change 22.2 kcal/mol

C[C+](C)[CH:1]1[CH2:2][CH2:3][CH2:4]1>>CC(C)=[CH:1][CH2:4][CH2:2][CH2+:3]
broken C1–C2, C3–C4; formed C2–C4
Ea = 27.0 kcal/mol   energy change 21.5 kcal/mol